Computed reactions, easiest found (gas phase, electronic energies; relative to separate molecules; from a machine-learned potential, ±4 kJ/mol)

N#Cc1ccc[nH]1.c1cc[nH]c1

| product | barrier (kJ/mol) | reaction energy (kJ/mol) |
|---|---|---|
| N#C[C@]12C=C[C@H](N1)[C@H]1C=CN[C@H]12 | 183 | 94 |
| N=C(c1ccc[nH]1)C1C=CN=C1 | 193 | 26 |
| N#C[C@H]1C=C[C@H](c2ccc[nH]2)N1 | 241 | 19 |
| N#C[C@]1([C@H]2C=CC=N2)CC=CN1 | 246 | 75 |
| C1=N[C@H]2C=CN[C@H]2[C@H]2C=CNC=12 | 289 | 258 |
| C1=N[C@H]2NC=C[C@H]2[C@@H]2C=CNC=12 | 292 | 253 |